Isomers by computed energy, kcal/mol (gas phase, electronic energies; best shapes found; from a machine-learned potential, ±0.6 kcal/mol)

isomer,energy
O=C/N=C1\CCCC(Cl)C1,0.0
O/C=N\C1=CCCC(Cl)C1,4.8
CC(Cl)CCC=C=NC=O,30.6

isomer,energy
C[C@]12CCCCC[C@H]1S2,0.0
CC1=CCCCCC1S,6.5
CC1(S)C=CCCCC1,7.6
C=C1CCCCCC1S,8.3
C=C1CCCCCCS1,12.8
C/C1=[S+]/[CH-]CCCCC1,45.1